Easiest reactions found, calculated (gas phase, no zero-point energy; products apart)

Start: C1SC2=C1NN2
* N=C1CSC1=N, Ea = 20.7 ± 0.5 kcal/mol   reaction energy -87.0 ± 0.4 kcal/mol
* C=C1NNC1=S, Ea = 21.4 ± 2.1 kcal/mol   reaction energy -53.4 ± 0.4 kcal/mol
* C=C1NN=C1S, Ea = 62.0 ± 0.4 kcal/mol   reaction energy -45.6 ± 0.4 kcal/mol
Start: CCN1[C@@H](Br)S[C@H]1Cl
* CC/[N+](=C/Cl)C([S-])Br, Ea = 44.5 ± 0.6 kcal/mol   reaction energy 22.9 ± 0.6 kcal/mol
* CC/[N+](=C/Br)C([S-])Cl, Ea = 46.3 ± 0.6 kcal/mol   reaction energy 25.6 ± 0.6 kcal/mol
Start: C=C/C=C\[N+](=O)OCO
* OCO[N+]1=CC=CCO1, Ea = 19.1 ± 0.6 kcal/mol   reaction energy -12.6 ± 0.6 kcal/mol
* C=C=C/C=[N+](\O)OCO, Ea = 35.7 ± 0.6 kcal/mol   reaction energy 5.5 ± 0.6 kcal/mol
* C=CC(=C)[N+](=O)OCO, Ea = 59.6 ± 0.6 kcal/mol   reaction energy 6.9 ± 0.6 kcal/mol
Start: CC(=N)OC(C)ON(C)S
* CC(=N)OC(C)O.CN=S, Ea = 39.0 ± 0.7 kcal/mol   reaction energy -9.4 ± 2.1 kcal/mol
* C=C(N)OC(C)ON(C)S, Ea = 93.3 ± 0.8 kcal/mol   reaction energy 12.7 ± 0.7 kcal/mol
* C.CC(OC#N)ON(C)S, Ea = 106.1 ± 0.7 kcal/mol   reaction energy 23.5 ± 0.7 kcal/mol